Calculated barriers (gas phase, electronic energies; relative to separate molecules; machine-learned potential, ±1.8 kJ/mol)

CC=N.CCO
→ CCOC(C)N: Ea = 166 kJ/mol
→ CCNC(C)O: Ea = 317 kJ/mol

C=[O+][O-].N=CC[N+](=O)[O-]
→ O=[N+]([O-])CC1NCOO1: Ea = -25 kJ/mol
→ C=O.N=CC(O)[N+](=O)[O-]: Ea = 94 kJ/mol

C=[O+][O-].CC=N
→ CC1NCOO1: Ea = -21 kJ/mol
→ C=CNCOO: Ea = -10 kJ/mol